Computed barriers for different R in [R]CC(=O)C(O)Cl (gas phase, electronic energies; products apart; closed-shell steps only; lowest routes found; from a machine-learned potential)

R = dihydroxyboryl: O=C(CB(O)O)C(O)Cl → O=CCB(O)O.O=CCl

| R | barrier (kcal/mol) | reaction energy (kcal/mol) |
|---|---|---|
| 4-pyridyl | 97.5 ± 0.9 | 17.6 ± 0.8 |
| dihydroxyboryl | 97.9 ± 0.6 | 14.1 ± 0.6 |
| H | 97.6 ± 0.4 | 17.4 ± 0.4 |
| chloromethyl | 98.2 ± 0.6 | 17.1 ± 0.6 |
| 4-cyanophenyl | 97.3 ± 1.0 | 17.6 ± 1.0 |
| tert-butyl | 99.7 ± 0.7 | 18.2 ± 0.7 |